Calculated reaction energies (gas phase, no zero-point energy; products apart; closed-shell steps only; machine-learned potential, ±3 kJ/mol)

Reactions of CCSCC(=N)N
→ CCSC=C(N)N: ΔE = 23 kJ/mol
→ CCSCC#N.N: ΔE = 54 kJ/mol
→ CCSC.N=C=N: ΔE = 102 kJ/mol
→ CCSC/N=C/N: ΔE = 43 kJ/mol
Reactions of N[C@H](CCCl)CO[C@H](O)CS
→ NC(CO)CCCl.O=CCS: ΔE = 68 kJ/mol
→ CCCl.N=CCOC(O)CS: ΔE = 96 kJ/mol
Reactions of CC(C)C1(F)N=CNCN1
→ CC(C)C1=NCNC=N1.F: ΔE = 38 kJ/mol
→ C=NC(F)(/N=C\N)C(C)C: ΔE = 48 kJ/mol
→ CC(C)C1(F)N=C[N-]C[NH2+]1: ΔE = 117 kJ/mol
→ C=NC(F)(NC=N)C(C)C: ΔE = 59 kJ/mol
→ C=CC.FC1=NCNCN1: ΔE = 120 kJ/mol
→ [C-]#[N+]C(F)(NCN)C(C)C: ΔE = 107 kJ/mol
→ CC(C)/C(F)=N/CNC=N: ΔE = 38 kJ/mol
Reactions of C=C=C(NC(=S)N=O)C(C)Br
→ CC(Br)C#CCSC(=N)N=O: ΔE = 35 kJ/mol
→ C=C=C1NC(=S)[NH+]([O-])C1(C)Br: ΔE = 4 kJ/mol
→ C=C=C(N=C=S)C(C)Br.N=O: ΔE = 68 kJ/mol